Isomers by computed energy, kJ/mol (electronic energies, gas phase; best shapes found; machine-learned potential, ±2 kJ/mol)

CCC(C)(CC)S[SiH3] < CCC(C)(S)CC[SiH3] < CCC(S)(CC)C[SiH3] < CCC(C)(C[SiH3])CS
0, 62, 66, 67